Computed reactant, transition state and product (electronic energies, gas phase; ±0.6 kcal/mol)

CN/C(C)=C(\N)CF → C=C(N)C(=C)NC.F (loss of hydrogen fluoride)

19
reactant, positions in Å
C -1.57 -1.49 -1.42
N -1.12 -0.92 -0.16
C 0.10 -0.25 -0.10
C 1.17 -0.78 -1.00
C 0.26 0.75 0.79
N -0.89 1.13 1.57
C 1.51 1.49 1.04
F 1.30 2.86 0.76
H -1.64 -0.76 -2.23
H -2.55 -1.93 -1.26
H -0.91 -2.29 -1.74
H -1.82 -0.39 0.33
H 1.33 -1.85 -0.82
H 2.12 -0.27 -0.86
H 0.89 -0.67 -2.05
H -0.88 0.68 2.49
H -0.89 2.13 1.73
H 2.34 1.17 0.43
H 1.79 1.45 2.10

19
transition state, 36.1 kcal/mol above the reactant
C -1.68 -1.10 -1.65
N -1.19 -0.56 -0.39
C 0.06 -0.31 -0.09
C 1.16 -0.49 -1.04
C 0.29 0.34 1.18
N -0.90 0.71 1.89
C 1.54 0.76 1.47
F 1.95 2.04 -0.43
H -1.49 -0.40 -2.46
H -2.75 -1.25 -1.55
H -1.20 -2.04 -1.87
H -1.84 -0.28 0.34
H 1.94 -1.12 -0.62
H 1.59 0.56 -1.10
H 0.84 -0.88 -2.00
H -0.81 0.51 2.88
H -1.07 1.70 1.80
H 2.40 0.43 0.93
H 1.70 1.42 2.31

19
product, -1.6 kcal/mol relative to the reactant
C -1.57 -0.97 -1.63
N -1.10 -0.67 -0.30
C 0.22 -0.38 -0.08
C 1.20 -0.51 -1.00
C 0.50 0.17 1.28
N -0.44 1.14 1.69
C 1.49 -0.30 2.04
F 0.23 2.33 -1.20
H -1.32 -0.17 -2.34
H -2.65 -1.09 -1.60
H -1.13 -1.90 -1.99
H -1.74 -0.26 0.35
H 2.22 -0.29 -0.71
H 0.60 1.46 -1.22
H 1.02 -0.94 -1.97
H -0.22 1.53 2.59
H -0.55 1.88 1.00
H 2.08 -1.13 1.70
H 1.69 0.13 3.01

Changing bonds at start, saddle and product (Å; atoms numbered as listed): C4–H14 1.08, 1.14, 2.08; C7–F8 1.41, 2.33, 4.35; F8–H14 3.62, 1.66, 0.94